Computed activation energies (electronic energies, gas phase; machine-learned potential)

product, barrier (kcal/mol)

Start: C=C(N)C(=C)SCF
NC1=C(SCF)CC1	41.7 ± 0.6  (ring closure (ring of 4))
C=C=C(C)N.FC=S	50.9 ± 0.6
C=C(N)[C-](C)/[S+]=C/F	56.8 ± 0.6  ([1,4] hydrogen shift)
CC1(SCF)CC1=N	62.1 ± 2.1
C=C(SCF)C(C)=N	63.7 ± 0.6  ([1,3] hydrogen shift)
C=C(N)C(=S)CCF	73.8 ± 2.1  ([1,3] shift of a group)
Start: [BH3-]/[O+]=C(\C)CN
BOC(=C)CN.[H][H]	30.4 ± 0.5  (loss of hydrogen)
[BH3-][OH+]C1(C)CN1	52.7 ± 0.4
BOC(C)CN	64.0 ± 0.5
Start: N/C(CF)=N\C1CN1O
N=C(CF)/N=C/CNO	30.7 ± 0.6
NC(CF)/N=C\C=N\O	40.5 ± 0.7
C=[N+](O)[CH-]/N=C(\N)CF	41.2 ± 0.6  (ring opening)
CN(O)/C=N/C(=N)CF	45.6 ± 0.6
N[C@]1(CF)N[C@H]2CN2O1	46.0 ± 0.7
N/C(CF)=N\C1C[NH+]1[O-]	53.8 ± 0.6  ([1,2] hydrogen shift)
NC(CF)/N=C/CN=O	55.6 ± 0.7
CC(N=O)/N=C(\N)CF	57.9 ± 2.1
N/C(CF)=N\C1C=N1.O	65.6 ± 0.7  (loss of water)
N/C(CF)=N\C1=NC1.O	68.8 ± 0.6  (loss of water)
Start: OCCC1CSC=N1
C1C[C@H]2CS[C@H](N2)O1	51.5 ± 0.6
SCC1CCOC=N1	55.5 ± 0.6
N=CSC/C=C/CO	71.4 ± 0.6
C/C(CCO)=N\C=S	71.5 ± 0.6
C=CC1CSC=N1.O	72.8 ± 0.6  (loss of water)
OCCC1CS[C]N1	73.8 ± 0.6  ([1,2] hydrogen shift)
OCC[C-]1CSC=[NH+]1	77.4 ± 0.6  ([1,2] hydrogen shift)
OCCC/C=N\C=S	81.2 ± 0.6
C=C(CCO)NC=S	91.1 ± 0.6
Start: CC1NC(=C=O)P1
C/C=[NH+]\C1=[PH]=C1[O-]	33.8 ± 0.5  ([1,4] shift of a group)
CC1[NH2+]C([C-]=O)=P1	50.3 ± 0.5  (hydrogen shift)
C/C=[NH+]\PC#C[O-]	53.3 ± 2.1
C/C=[NH+]/PC#C[O-]	53.4 ± 2.1
C=CPC(N)=C=O	69.0 ± 0.5
Start: C[C@H]1O[C@@H](O)CC(=N)S1
C=C(N)SC(C)OC=O	35.8 ± 0.6
CC(O)SC(=N)CC=O	53.2 ± 0.6
C=COC(O)CC(N)=S	54.0 ± 0.7
C[C@H](S)O[C@@H](O)CC#N	60.8 ± 0.6
C[C@H](S)O[C@@H]1CC(=N)O1	66.0 ± 0.6
C[C@H](S)O[C@@H](O)C=C=N	73.7 ± 0.6